Partners for COc1ccc(/C=C/O)cc1: lowest computed barriers found (gas phase, electronic energies; reactants and products apart; ±0.9 kcal/mol)

| partner | products | barrier (kcal/mol) | reaction energy (kcal/mol) |
|---|---|---|---|
| methylborane | CBC(CO)c1ccc(OC)cc1 | -2 | -29 |
| phosphaethene | COc1ccc(C(C=O)PC)cc1 | 10 | -36 |
| hydrogen bromide | COc1ccc(CC(O)Br)cc1 | 21 | -19 |
| hydrazine | COc1ccc(CC=O)cc1.NN | 24 | -6 |
| cyclopentadiene | COC1=CC=C(/C=C/O)[C@@H]2[C@H]1[C@H]1C=C[C@@H]2C1 | 33 | +2 |